Easiest reactions found, calculated (electronic energies, gas phase; products apart; from a machine-learned potential, ±0.9 kcal/mol)

product, barrier, reaction energy (kcal/mol)

From CC(=O)CCC(=O)NCOC(C)=O
C=NC(=O)CCC(C)=O.CC(=O)O	35.4	25.3  (loss of acetic acid)
CC(=O)OCN1C(=O)CCC1(C)O	52.3	-5.0
CC(=O)OC/N=C1/CCC(C)(O)O1	55.2	13.2
C=C(O)CCC(=O)NCOC(C)=O	69.2	12.0  ([1,3] hydrogen shift)
C=O.CC(=O)CCC(=O)NC(C)=O	71.6	30.3  (loss of formaldehyde)
CC(=O)OCNC(=O)C/C=C(/C)O	73.7	8.0  ([1,3] hydrogen shift)
CC(=O)OCN=C=O.CCC(C)=O	90.0	21.7